Calculated reactions, lowest barriers found (gas phase, no zero-point energy; reactants and products apart; closed-shell steps only; from a machine-learned potential)

reaction, barrier, reaction energy (kcal/mol)
CC/C=C/C(=O)O -> CCC1C=C(O)O1 | 60.0 ± 0.3 | +40.3 ± 0.3
CC/C=C/C(=O)O -> OC(O)=CC1CC1 | 66.7 ± 0.3 | +33.2 ± 0.3
CC/C=C/C(=O)O -> C/C=C/C=C(O)O | 73.8 ± 0.3 | +22.8 ± 0.3
CC/C=C/C(=O)O -> CCC=C=C=O.O | 84.3 ± 0.3 | +51.6 ± 0.3
CC/C=C/C(=O)O -> C/C=C/C=C=O.O | 100.5 ± 0.3 | +35.7 ± 0.3
CC(C)(C)C1CONC1=O -> CC(C)(C)C1CON=C1O | 52.2 ± 0.7 | +4.5 ± 0.7
CC(C)(C)C1CONC1=O -> CC(C)(C)C1=C([O-])N[OH+]C1 | 76.5 ± 0.7 | +70.4 ± 0.7
CC(C)(C)C1CONC1=O -> CC(C)(C)C1=C(O)NOC1 | 80.5 ± 0.7 | +23.6 ± 0.7
CC(C)(C)C1CONC1=O -> CC(C)(C)C(=C=O)CON | 81.1 ± 0.7 | +28.7 ± 0.7
CCC(Cl)=C=O.ON1NC1=S -> CCC1(Cl)N/C(=N/O)SC1=O | 6.1 ± 2.2 | -100.5 ± 0.9
CCC(Cl)=C=O.ON1NC1=S -> CCC(Cl)C(=O)SC1=NN1O | 18.2 ± 0.8 | -33.5 ± 0.8
C/C=C/S/C(CN)=N/P -> CC/C=[S+]\[C-](CN)N=P | 46.1 ± 0.6 | +28.9 ± 2.1
CC1CP1C=S.OCC(S)CS -> C[C@@H]1CP1CSS[C@@H](CO)CS | 43.0 ± 0.8 | -27.6 ± 0.8
CC1CP1C=S.OCC(S)CS -> C[C@@H]1CP1CSOC[C@H](S)CS | 48.8 ± 0.8 | -4.8 ± 0.8
CC1CP1C=S.OCC(S)CS -> C=CC.SCC(S)COP1CS1 | 65.4 ± 2.2 | -27.3 ± 0.8
C/C=N/C(O)CO -> CC=N.O=CCO | 44.1 ± 0.5 | +15.0 ± 0.5
C/C=N/C(O)CO -> C=O.CC/N=C\O | 52.4 ± 0.5 | +17.9 ± 0.5
C/C=N/C(O)CO -> C[C@@H]1N[C@@H](O)CO1 | 57.3 ± 0.5 | -7.7 ± 0.5
C=NS/C(O)=C/C -> C#N.CCC(O)=S | 30.7 ± 0.5 | -14.8 ± 0.5
C=NS/C(O)=C/C -> C=NSC(=O)CC | 59.9 ± 0.5 | -14.0 ± 0.5
C=NS/C(O)=C/C -> C=CC1(O)SN1C | 71.1 ± 0.5 | +10.0 ± 0.5
C=C(C(=N)C(=N)CN)C(C)C -> CC(=C=N)C(C)C.N#CCN | 54.0 ± 0.8 | +18.0 ± 0.8
C=C(C(=N)C(=N)CN)C(C)C -> CC(C)C1(C)N=C1C(=N)CN | 87.5 ± 0.8 | +20.6 ± 0.8
C=C(C(=N)C(=N)CN)C(C)C -> CC(C)C1CN=C(CN)C1=N | 90.6 ± 0.8 | -14.1 ± 0.8